Computed reactions and their energies (gas phase, no zero-point energy; reactants and products apart; from a machine-learned potential, ±0.6 kcal/mol)

**CC(C)=C(F)OC(C)CN**

| product | reaction energy (kcal/mol) | kind |
|---|---|---|
| C/C=C\N.CC(C)C(=O)F | -9.2 |  |
| CC(C)[C@@]1(F)NC[C@@H](C)O1 | -24.5 |  |
| C=CCN.CC(C)=C(O)F | 20.4 |  |
| CC(CN)C(C)(C)C(=O)F | -28.0 | [1,3] shift of a group |
| C=C(C)OC(F)=C(C)C.N | 13.1 | loss of ammonia |

**C=C[C@@H]1N=CC[C@@H](C)N1O**

| product | reaction energy (kcal/mol) | kind |
|---|---|---|
| C=CC1N=CCC(C)[NH+]1[O-] | 16.8 | [1,2] hydrogen shift |
| C/C=C\N=C/CC(C)N=O | 18.9 |  |
| C/C=C/N=C\CC(C)N=O | 19.1 |  |
| C=CC1=NC(C)CC=N1.O | -31.8 | loss of water |

**C#CSC(C)N=O**

| product | reaction energy (kcal/mol) | kind |
|---|---|---|
| CC1[N-]OC=C=[S+]1 | 11.9 | ring closure (ring of 6) |
| C=C=S.C=CN=O | 7.9 |  |
| C#CS/C(C)=N/O | -16.0 | [1,3] hydrogen shift |

**C#CC(=N)Br.CBNC(C)=O**

| product | reaction energy (kcal/mol) | kind |
|---|---|---|
| C#CC1(Br)N[BH-](C)[NH+]1C(C)=O | 10.4 | [2+2] cycloaddition |
| C=C=C(Br)NB(C)NC(C)=O | -52.2 | addition |
| CB(C=C=C(N)Br)NC(C)=O | -31.1 | addition |
| CBN(C=C=C(N)Br)C(C)=O | -8.9 | addition |

**C=C1O[C@@H]2C[C@@](C)(O2)S1**

| product | reaction energy (kcal/mol) | kind |
|---|---|---|
| C=C=O.CC(=S)CC=O | 9.1 | loss of ketene |
| C=C=S.CC(=O)CC=O | 10.3 |  |
| CC(=O)SC1(C)C=CO1 | 1.2 |  |

**CC(C)(Cl)C1=CNCN1**

| product | reaction energy (kcal/mol) | kind |
|---|---|---|
| C=[NH+][CH-]C(=N)C(C)(C)Cl | 21.8 | ring opening |
| CC(C)(Cl)C1=C[NH2+]C[N-]1 | 31.2 | hydrogen shift |
| CC(C)=C1C=NCN1.Cl | 6.2 | loss of hydrogen chloride |
| CC(C)(Cl)C1=[NH+][CH-]NC1 | 31.6 | hydrogen shift |
| C=NCC(=N)C(C)(C)Cl | 7.7 |  |
| C=NC(C=N)C(C)(C)Cl | 8.6 |  |

**C=CC(O)(F)N(C)C**

| product | reaction energy (kcal/mol) | kind |
|---|---|---|
| C=CC(=O)N(C)C.F | -3.8 | loss of hydrogen fluoride |
| C=CC(=O)F.CNC | 6.3 | loss of dimethylamine |
| C=C=C(F)N(C)C.O | 38.2 | loss of water |
| CC(C(=O)F)N(C)C | -13.5 |  |

**C[C@@H]1OC(=S)S[C@@H]1O**

| product | reaction energy (kcal/mol) | kind |
|---|---|---|
| CC(C=O)OC(=S)S | 12.3 |  |
| CC(OC=S)C(O)=S | 8.8 |  |
| CCOC(=S)SC=O | 13.0 |  |